Ring closure (ring of 4), calculated barrier and reaction energy (gas phase, no zero-point energy)

barrier, reaction energy in eV
- C/C=C(\F)C(F)=C=C(C)C → CC(C)=C1C(F)=C(F)C1C: 1.54 ± 0.03, -0.17 ± 0.03
- C/C(C(=S)N=O)=C1/CN1 → CC1=C([S-])[N+](=O)C12CN2: 0.98 ± 0.03, 0.23 ± 0.09
- C=C=NC(=C=CBr)CC → C=C1N=C(CC)/C1=C/Br: 1.20 ± 0.03, -0.83 ± 0.03
- C=C=C(C)SC1=CC(N)CB1 → C=C=C(C)SC1=CC2C[BH-]1[NH2+]2: 0.47 ± 0.03, 0.31 ± 0.03
- CS/N=C/C(C)=C=O → CSN1C=C(C)C1=O: 0.81 ± 0.02, 0.40 ± 0.02
- C/C=N/C(C)=C\O → CC1=N[C@H](C)[C@@H]1O: 2.39 ± 0.02, 0.48 ± 0.02
- CNN(C)/C=N/C(=C=O)PO → CNN(C)C1N=C(PO)C1=O: 1.53 ± 0.03, 0.54 ± 0.03
- C=C(/C=C/CN)B(C)CC → CCB(C)C1=CC(CN)C1: 1.80 ± 0.03, 0.27 ± 0.03
- C=CC(=S)CC → CCC1=CCS1: 1.40 ± 0.02, 0.14 ± 0.02
- C/C=C(ON)/C(F)=C/N → C[C@H]1C(ON)=C(F)[C@@H]1N: 1.53 ± 0.03, 0.46 ± 0.03